Calculated relative energies of isomers, kcal/mol (electronic energies, gas phase; best shapes found; ±0.8 kcal/mol)

isomer,energy
C/N=N/Cc1ccc(C#N)cc1,0
CN1N=C[C@@H]2C=CC(C#N)=C[C@@H]21,16
C/N=N/C=C1/C=CC(C#N)=CC1,26